[1,3] hydrogen shift, calculated barrier and reaction energy (gas phase, no zero-point energy; closed-shell steps only; from a machine-learned potential)

barrier, reaction energy in kcal/mol
CC1=NSC(=S)C1C | C=C1NSC(=S)C1C | 74.1 ± 0.6 | 15.7 ± 0.6
CC(=O)C/C=C(\B(O)O)C1CC1 | C/C(O)=C\C=C(/B(O)O)C1CC1 | 68.6 ± 0.8 | 10.0 ± 0.8
CC/N=C(/SC)C(C)=S | C=C(S)/C(=N\CC)SC | 60.2 ± 0.6 | 3.0 ± 0.6
CC/C([O-])=C\C(=O)CC=O | CCC(O)=C=C([O-])CC=O | 72.8 ± 0.4 | 42.1 ± 0.5
CC1=C(N)CCN1C | CC1C(=N)CCN1C | 75.5 ± 0.6 | -2.8 ± 0.6
C=C(C)/C=C/C=C/N | C=C(C)/C=C/CC=N | 67.3 ± 0.6 | 4.3 ± 0.6
N/C=C/C=C/Br | N=CC/C=C/Br | 66.5 ± 0.4 | 4.3 ± 0.4
[BH3-]O/C(OCOC(F)(F)F)=[O+]\C | BOC(OC)OCOC(F)(F)F | 13.6 ± 0.8 | -24.3 ± 0.8
C=CC/C=C/C1CC1 | C/C=C/C=C/C1CC1 | 77.2 ± 0.3 | -6.7 ± 0.3
O=C(O)NC(F)S | OC(O)=NC(F)S | 53.9 ± 0.5 | 17.2 ± 0.5
CO/C=C(/C1CC1)S(C)=O | [CH2-][S+](O)/C(=C\OC)C1CC1 | 53.1 ± 0.7 | 29.3 ± 0.7